Isomers, calculated energies in kcal/mol (electronic energies, gas phase; best shapes found; from a machine-learned potential)

CO/C=C/C(C)=O  0.0
COC1C=CCO1  8.4 ± 0.3
CO/C=C/CC=O  11.1 ± 0.3
COC/C=C\C=O  14.2 ± 0.3
CO/C=C/C1CO1  33.0 ± 0.3

CC(=O)N/C=C\CF  0.0
CC(=O)/N=C\CCF  9.0 ± 0.6
C=C(O)N/C=C\CF  24.8 ± 0.6

CP(C)(=O)/C=C/Br  0.0
CP1(=O)CC1CBr  16.2 ± 0.5
C=P(C)(O)/C=C/Br  36.9 ± 0.5
CP(C)(O)=C=CBr  37.8 ± 0.5

OB(O)/C=C/c1ccc(F)cc1  0.0
OB1OC1Cc1ccc(F)cc1  34.4 ± 0.8
OB1OC1/C=C1/C=CC(F)=CC1  63.1 ± 0.8

CO[Si]1(C=N)CCN1C=N  0.0
CON1C=NC(N)[Si]12CC2  78.3 ± 0.7
CON(C=N)[Si]1(C=N)CC1  85.5 ± 0.7

CCC(=O)C(C)CN  0.0
CC/C(O)=C(\C)CN  8.3 ± 0.6
C=C[C@@H](O)[C@H](C)CN  17.7 ± 0.6
CC(CN)C1(O)CC1  20.3 ± 0.6